Calculated reactions, lowest barriers found (electronic energies, gas phase; products apart; ±3 kJ/mol)

Reactions of C=CN(C)C(=O)CC=O
→ C/C=[N+](/C)C(=O)/C=C\[O-]: barrier 193 kJ/mol, reaction energy 75 kJ/mol  ([1,5] hydrogen shift)
→ CN1CCOC=CC1=O: barrier 226 kJ/mol, reaction energy -5 kJ/mol
→ C=CN(C)C(=O)/C=C/O: barrier 260 kJ/mol, reaction energy 20 kJ/mol  ([1,3] hydrogen shift)
→ C/C=N\C.O=C=CC=O: barrier 306 kJ/mol, reaction energy 136 kJ/mol
→ C/N=C\CC(=O)CC=O: barrier 331 kJ/mol, reaction energy 58 kJ/mol  ([1,3] shift of a group)

Reactions of CO[C@H]1O[Si@]12OCPO2
→ CO[Si]1(C=O)OCPO1: barrier 123 kJ/mol, reaction energy -116 kJ/mol
→ C1O[Si-]=[O+]P1.COC=O: barrier 130 kJ/mol, reaction energy 53 kJ/mol  (retro-[2+1] cycloaddition)
→ O[Si@@]1([C@@H]2CO2)OCPO1: barrier 206 kJ/mol, reaction energy -112 kJ/mol
→ CO[C]O[SiH]1OCPO1: barrier 256 kJ/mol, reaction energy 18 kJ/mol
→ C=PO[Si@]1(O)O[C@@H]1OC: barrier 293 kJ/mol, reaction energy -9 kJ/mol